Lowest calculated barriers found (electronic energies, gas phase; products apart; closed-shell steps only; from a machine-learned potential)

Reactant: C=C1ON=C(N=C=S)SN1P
Product: C=C(N=P)ONC(=S)N=C=S
Barrier: 41 ± 1 kcal/mol
Reaction energy: -1 ± 1 kcal/mol

Reactant: C=C1ON=C(N=C=S)SN1P
Product: C=C=NP.O=NC(=S)N=C=S
Barrier: 49 ± 1 kcal/mol
Reaction energy: 35 ± 2 kcal/mol

Reactant: C=C1ON=C(N=C=S)SN1P
Product: C=C1ON2PN1S/C2=N/C=S
Barrier: 58 ± 1 kcal/mol
Reaction energy: 11 ± 1 kcal/mol